Easiest reactions found, calculated (gas phase, electronic energies; reactants and products apart; ±0.8 kcal/mol)

**CC(CCCl)OC(=O)OC=O**

| product | reaction energy (kcal/mol) | barrier (kcal/mol) |
|---|---|---|
| C/C=C\CCl.O=COC(=O)O | 18 | 50 |
| CC(CCCl)OC=O.O=C=O | -14 | 67 |
| C[C@@H]1C[C@H](Cl)[C@](O)(OC=O)O1 | 3 | 85 |
| CC=O.O=COC(=O)CCCl | 22 | 98 |

**CCNC(=O)OCN**

| product | reaction energy (kcal/mol) | barrier (kcal/mol) |
|---|---|---|
| C=N.CCNC(=O)O | 19 | 29 |
| CC/N=C(/O)OCN | 22 | 51 |
| C=C.N=C(O)OCN | 39 | 68 |

**C/N=C/C(N)O.C=C(CC)SC**

| product | reaction energy (kcal/mol) | barrier (kcal/mol) |
|---|---|---|
| C=N[C@@H](C[C@H](CC)SC)[C@@H](N)O | -17 | 36 |

**Clc1coc(Cl)n1.N[SiH]1CN1**

| product | reaction energy (kcal/mol) | barrier (kcal/mol) |
|---|---|---|
| N[Si@@H]1NC[C@]2(Cl)OC=C(Cl)N12 | -63 | 26 |
| N[Si@@]1([C@H]2O[C@H](Cl)N=C2Cl)CN1 | -19 | 28 |
| N[Si@@]1([C@@]2(Cl)N=C(Cl)CO2)CN1 | -18 | 34 |
| N[Si@@H]1CN1[C@]1(Cl)N=C(Cl)CO1 | -19 | 35 |
| N[Si@@H]1CN1[C@@H]1O[C@@H](Cl)N=C1Cl | -14 | 47 |

**C/N=C(/C=C(\C)N)CO**

| product | reaction energy (kcal/mol) | barrier (kcal/mol) |
|---|---|---|
| C=C(N)/C=C(/CO)NC | 1 | 24 |
| C/N=C1\COC(C)(N)C1 | -14 | 51 |
| C=O.CN=C=CC(C)N | 32 | 64 |
| C=NC(=C)/C=C(\C)N.O | 10 | 72 |

**CC/N=C(/O)C1CCC1**

| product | reaction energy (kcal/mol) | barrier (kcal/mol) |
|---|---|---|
| CCNC(=O)C1CCC1 | -14 | 33 |